Lowest calculated barriers found (electronic energies, gas phase; relative to separate molecules; closed-shell steps only; from a machine-learned potential, ±3 kJ/mol)

reaction, barrier, reaction energy (kJ/mol)
ClCC1=NC1.N/C=[BH-]/C#[S+] -> C/N=C(/CCl)N/C=[BH-]/C#[S+] | 287 | -187